Calculated reactions (electronic energies, gas phase; relative to separate molecules; products apart, ions in contact; closed-shell steps only)

C/C([S-])=C1\[C:1]2=[N:2][NH+:3]12>>CC(=S)C([C:1]#[N:2])=[NH:3]
broken C1-N3, N2-N3
ΔE -462 ± 2 kJ/mol, activation energy 5 ± 2 kJ/mol

C/C([S-:1])=[C:2]1\C2=N[NH+:3]21>>CC1=[C:2](C2=N[NH:3]2)[S:1]1
broken C2-N3; formed S1-C2
ΔE -94 ± 2 kJ/mol, activation energy 47 ± 2 kJ/mol

C=NC[CH2:3]N=[NH:4].C[C:1]([SiH3])=[O:2]>>C=NC/[CH:3]=N/[NH:4][C:1](C)([SiH3])[OH:2]
broken C3-H5; formed C1-N4, O2-H5
ΔE -79 ± 3 kJ/mol, activation energy 110 ± 3 kJ/mol

C[C:1]([SiH3])=[O:2].N=NC[CH2:4]N=[CH2:3]>>C[CH:1]([SiH3])[O:2][CH2:3]/N=[CH:4]/CN=N
broken C4-H5; formed C1-H5, O2-C3
ΔE -32 ± 3 kJ/mol, activation energy 140 ± 3 kJ/mol

C=NCC[N:2]=[NH:3].CC(=O)[SiH3:1]>>C=NCC[NH:2][NH:3][SiH2:1]C(C)=O
broken Si1-H4; formed Si1-N3, H4-N2
ΔE -152 ± 3 kJ/mol, activation energy 153 ± 9 kJ/mol

CC(=O)[SiH3:1].N=NCC[N:3]=[CH2:2]>>CC(=O)[SiH2:1][N:3](CCN=N)[CH3:2]
broken Si1-H4; formed Si1-N3, H4-C2
ΔE -160 ± 3 kJ/mol, activation energy 169 ± 3 kJ/mol

C[C@]1(O)[C@H](N)C[C:1]1([OH:2])[OH:3]>>C[C@]1(O)[C@H](N)C[C:1]1=[O:2].[OH2:3]
broken C1-O3, O2-H4; formed O3-H4
ΔE 49 ± 3 kJ/mol, activation energy 184 ± 3 kJ/mol

C[C@:1]1([OH:2])[C@H](N)C[C:3]1(O)[OH:4]>>C[C-:1](C(N)C[C:3](O)=[O:4])[OH2+:2]
broken C1-C3, O4-H5; formed O2-H5
ΔE 208 ± 3 kJ/mol, activation energy 255 ± 3 kJ/mol

C[C@]1(O)[C@H](N)[CH2:1][C:2]1(O)[OH:3]>>C[C@](O)([C@H](N)[CH3:1])[C:2](O)=[O:3]
broken C1-C2, O3-H4; formed C1-H4
ΔE -113 ± 3 kJ/mol, activation energy 286 ± 3 kJ/mol

N[C@@H]1CC(O)(O)[C@@:2]1([CH3:1])[OH:3]>>NC1CC(O)(O)[C:2]1=[CH2:1].[OH2:3]
broken C1-H4, C2-O3; formed O3-H4
ΔE 94 ± 3 kJ/mol, activation energy 313 ± 3 kJ/mol

C[C@@]1(O)C(O)(O)[CH2:3][C@H:1]1[NH2:2]>>CC(O)(C(O)(O)[CH3:3])[CH:1]=[NH:2]
broken C1-C3, N2-H4; formed C3-H4
ΔE -35 ± 3 kJ/mol, activation energy 370 ± 3 kJ/mol

C1N[C:3]2=C1N=[N:4]N2.C1PC[CH:2]=[CH:1]1>>C1N[C@@:3]23N[N:4](N=C12)[C@H:2]1CPC[C@H:1]13
formed C1-C3, C2-N4
ΔE -9 ± 4 kJ/mol, activation energy 124 ± 4 kJ/mol

C1PC[CH:2]=[CH:1]1.C1[NH:3]C2=[C:4]1N=NN2>>C1PC[CH2:2][C@@H:1]1[C@@:4]12C[N:3]=C1NN=N2
broken N3-H5; formed C1-C4, C2-H5
ΔE -81 ± 4 kJ/mol, activation energy 146 ± 4 kJ/mol

C1NC2=[C:4]1N=N[NH:3]2.C1PC[CH:2]=[CH:1]1>>C1PC[CH2:2][C@@H:1]1[C@:4]12CNC1=[N:3]N=N2
broken N3-H5; formed C1-C4, C2-H5
ΔE -99 ± 4 kJ/mol, activation energy 180 ± 4 kJ/mol

O=C1[NH:1][O:2][C@:3]2(C(F)=S)C[C@H:4]12>>O=C1[NH:1][CH:4]1C[C:3](C(F)=S)=[O:2]
broken N1-O2, C3-C4; formed N1-C4
ΔE -55 ± 3 kJ/mol, activation energy 193 ± 9 kJ/mol

FC(=S)[C@@:4]12C[C@@H:5]1C(=[O:1])[NH:2][O:3]2>>FC(=S)[C:4](C[CH:5]1C(=[NH:2])[O:1]1)=[O:3]
broken N2-O3, C4-C5; formed O1-C5
ΔE -41 ± 3 kJ/mol, activation energy 201 ± 9 kJ/mol

FC(=S)[C@@]12C[C@@H]1C(=[O:1])[NH:2]O2>>FC(=S)[C@@]12C[C@@H]1C([OH:1])=[N:2]O2
broken N2-H3; formed O1-H3
ΔE 11 ± 3 kJ/mol, activation energy 216 ± 3 kJ/mol

O=C1[C@H]2C[C@@:3]2(C(F)=[S:4])[O:2][NH:1]1>>O=C(C1C/[C:3]1=C(\F)[SH:4])[N:1]=[O:2]
broken N1-H5, O2-C3; formed S4-H5
ΔE 177 ± 9 kJ/mol, activation energy 267 ± 3 kJ/mol

FC(=S)[C@@]12C[C@@H:2]1C(=[O:1])NO2>>FC(=S)C12C[C:2]1=C([OH:1])NO2
broken C2-H3; formed O1-H3
ΔE 221 ± 3 kJ/mol, activation energy 329 ± 3 kJ/mol

BrC1OC[CH:4]=[N:3]1.C(C12O[S+]1[CH-:2]2)=[CH2:1]>>BrC1OC[CH:4]2[CH:2]3[S+]4OC43[CH-][CH2:1][N:3]12
formed C1-N3, C2-C4
ΔE -118 ± 4 kJ/mol, activation energy 95 ± 4 kJ/mol

C1O[CH:5]([Br:4])N=[CH:6]1.C=C[C:1]12O[S+:3]1[CH-:2]2>>C=C[C@@:1]1([Br:4])O[S:3][C@@H:2]1[C@H:6]1CO[CH:5]=N1
broken C1-S3, Br4-C5; formed C1-Br4, C2-C6
ΔE -114 ± 4 kJ/mol, activation energy 125 ± 4 kJ/mol

Br[CH:3]1N=[CH:4]CO1.[CH-]1[S+]2OC12[CH:2]=[CH2:1]>>Br[C:3]1=N[C@H:4]([C@@H:2](C23[CH-][S+]2O3)[CH3:1])CO1
broken C3-H5; formed C1-H5, C2-C4
ΔE -116 ± 4 kJ/mol, activation energy 159 ± 4 kJ/mol

Br[CH:3]1N=[CH:4]CO1.[CH-]1[S+]2OC12[CH:2]=[CH2:1]>>Br[C:3]1=N[C@H:4]([C@H:2](C23[CH-][S+]2O3)[CH3:1])CO1
broken C3-H5; formed C1-H5, C2-C4
ΔE -115 ± 4 kJ/mol, activation energy 163 ± 4 kJ/mol

BrC1OC[CH:6]=[N:5]1.C(=[CH2:1])[C:2]12O[S+:4]1[CH-:3]2>>Br[C@@H]1OC[C@H:6]2[CH2:1]C=[C:2]3O[S:4][C@@H:3]3[N:5]12
broken C2-S4; formed C1-C6, C3-N5
ΔE 78 ± 4 kJ/mol, activation energy 185 ± 4 kJ/mol

BrC1O[CH2:5]C=[N:4]1.C=C[C:1]12O[S+:3]1[CH-:2]2>>C=C[C@H:1]1O[S:3][C@@H:2]1[N:4]1C=[CH:5]O[C@H]1Br
broken C1-S3, C5-H6; formed C1-H6, C2-N4
ΔE -59 ± 4 kJ/mol, activation energy 186 ± 4 kJ/mol

CN1OCC1=[CH2:4].O=C1[O:1][C:2]1(Cl)[SH:3]>>C[N+]1=C([CH3:4])CO1.O=C([O-:1])[C:2](Cl)=[S:3]
broken O1-C2, S3-H5; formed H5-C4
ΔE -102 ± 4 kJ/mol, activation energy 8 ± 4 kJ/mol

O=C=[C:1]=C(Cl)[O:2][CH2:3]C1=[CH:4]C1>>O=C=[C:1](C(Cl)=[O:2])[CH:4]1CC1=[CH2:3]
broken O2-C3; formed C1-C4
ΔE -222 ± 3 kJ/mol, activation energy 92 ± 3 kJ/mol

O=[C:1]=C=[C:2](Cl)[O:3][CH2:4]C1=CC1>>C1=C([CH:4]=[O:3])C1.O=[CH:1]C#[C:2]Cl
broken C2-O3, C4-H5; formed C1-H5
ΔE 116 ± 3 kJ/mol, activation energy 256 ± 3 kJ/mol

CCO/[CH:1]=C/[N:2](S)[CH2:3][OH:4]>>CCO[CH2:1]/C=[N:2]/S.[CH2:3]=[O:4]
broken N2-C3, O4-H5; formed C1-H5
ΔE 66 ± 3 kJ/mol, activation energy 180 ± 3 kJ/mol

OCN(S)/[CH:4]=C/[O:3][CH2:2][CH3:1]>>OCN(S)[CH2:4]C=[O:3].[CH2:1]=[CH2:2]
broken C1-H5, C2-O3; formed C4-H5
ΔE 54 ± 3 kJ/mol, activation energy 210 ± 3 kJ/mol

CCO/[CH:1]=C/[N:2](S)[CH2:3][OH:4]>>CCO[CH2:1]/C=[N:2]\S.[CH2:3]=[O:4]
broken N2-C3, O4-H5; formed C1-H5
ΔE 64 ± 3 kJ/mol, activation energy 211 ± 3 kJ/mol

CCO/C=C/[N:1](S)[CH2:2][OH:3]>>CCO/C=C/[NH:1]S.[CH2:2]=[O:3]
broken N1-C2, O3-H4; formed N1-H4
ΔE 90 ± 3 kJ/mol, activation energy 213 ± 3 kJ/mol

CCO/[CH:1]=[CH:2]/N(S)C[OH:3]>>CCO[CH:1]1[CH2:2]N(S)C[O:3]1
broken O3-H4; formed C1-O3, C2-H4
ΔE -51 ± 3 kJ/mol, activation energy 269 ± 3 kJ/mol

OCN(S)/[CH:3]=[CH:2]/OC[CH3:1]>>OCN(S)[CH2:3][CH:2]1OC[CH2:1]1
broken C1-H4; formed C1-C2, C3-H4
ΔE 10 ± 3 kJ/mol, activation energy 420 ± 3 kJ/mol

CN(CO)[CH:4]=[CH2:3].COC(=[O:1])[CH2:2]Cl>>CO/C([O:1][CH:4](N(C)CO)[CH3:3])=[CH:2]/Cl
broken C2-H5; formed O1-C4, H5-C3
ΔE 40 ± 4 kJ/mol, activation energy 128 ± 4 kJ/mol

C=CN(CO)[CH3:3].CO[C:1](CCl)=[O:2]>>C=CN(CO)[CH2:3][C:1](CCl)(OC)[OH:2]
broken C3-H4; formed C1-C3, O2-H4
ΔE -1 ± 4 kJ/mol, activation energy 342 ± 4 kJ/mol

CCS[C:3](F)=[S:4].F[CH:1]1C2=[C:2]1C=NO2>>CCS[C@@H:3](F)[S:4][C@:2]12C=NOC1=[C:1]2F
broken C1-H5; formed C2-S4, H5-C3
ΔE 15 ± 4 kJ/mol, activation energy 138 ± 4 kJ/mol

CSCC[C:2](C(C)CO[CH3:1])=[O:3]>>CSCC[C@:2]1([OH:3])[C@H](C)CO[CH2:1]1
broken C1-H4; formed C1-C2, O3-H4
ΔE -21 ± 3 kJ/mol, activation energy 352 ± 3 kJ/mol

COC[CH:1]([CH3:2])[C:3](=O)CCSC>>COC[CH:1]=[CH2:2].CSCC[CH:3]=O
broken C1-C3, C2-H4; formed C3-H4
ΔE 141 ± 3 kJ/mol, activation energy 366 ± 3 kJ/mol